Addition, calculated barrier and reaction energy (gas phase, no zero-point energy; relative to separate molecules; closed-shell steps only; ±0.04 eV)

barrier, reaction energy in eV
ClC1=C2OCN2O1.OC1=CN(P)O1>>O=C1ON(P)[C@H]1[C@]1(Cl)ON2CO[C@H]21  0.12  -4.08
C#CC1(N)C=C1.C=C[SiH3]>>C#C[C@]1(N)C[C@H]1CC=[SiH2]  1.21  -1.36
C/N=N\CCS.C1=CN=CC1>>CN(/N=C/CS)C1CC=CN1  1.24  -1.08
C/C=C(\F)CC.CO/N=C(/S)Br>>CC[C@H](F)[C@@H](C)N(OC)C(=S)Br  1.24  -0.88
C=C1CSP1C.C=C=C(F)Cl>>C#C[C@](F)(Cl)[C@]1(C)CSP1C  1.52  -1.33
CC#CCCF.O=c1[nH]c(P)cs1>>C=C=C(CCF)C1(P)CSC(=O)N1  1.78  -0.46
C=C(O)SCF.NCC1CN=N1>>NCC1=NN(CC(O)SCF)C1  1.86  -0.83
C#CCBN=C.N=CN>>C=NBC=C=CNCN  1.97  -0.33
N#CC=C1SS1.ON1C=CC1>>ON1C=CC1/N=C/C=C1SS1  2.22  -0.40
C=C(C)/N=C\Br.OC1=C(S)CN1>>CC(C)=N[C@H](Br)[C@H]1NC(O)=C1S  2.44  -1.14